Calculated reaction energies (electronic energies, gas phase; products apart; from a machine-learned potential, ±2 kJ/mol)

# C=CC/C(=C/C)N=C

| product | reaction energy (kJ/mol) | kind |
|---|---|---|
| C=CC/C(C=C)=N/C | -1 | [1,5] hydrogen shift |
| C=C[C@]1(N=C)C[C@@H]1C | 34 |  |
| C=CC.C=NC#CC | 159 | loss of propene |